Easiest calculated reactions found for CC(=O)OCCF, by partner (gas phase, electronic energies; relative to separate molecules; ±0.6 kcal/mol)

| partner | products | barrier (kcal/mol) | reaction energy (kcal/mol) |
|---|---|---|---|
| methylenetrimethylphosphorane | C=C(OCCF)OP(C)(C)(C)C | 14.4 | -1.2 |
| hydrogen bromide | CC(O)(Br)OCCF | 19.3 | 4.8 |
| methanol | COC(C)(O)OCCF | 39.7 | 0.9 |
| methanethiol | CSC(C)(O)OCCF | 40.7 | 3.1 |
| hydrogen cyanide | CC(O)(C#N)OCCF | 47.2 | 2.5 |